Partners for CSC1=CCC1: lowest computed barriers found (gas phase, no zero-point energy; relative to separate molecules; from a machine-learned potential, ±3 kJ/mol)

barrier and reaction energy in kJ/mol
methanethiol → CSC1(SC)CCC1   154   -108
methyl azide → CS[C@@]12CC[C@@H]1N=NN2C   87   -135
ozone → CS[C@@]12CC[C@@H]1OOO2   -2   -265
aniline → CSC1(C2C=CC=CC2=N)CCC1   165   16
vinyl alcohol → CS[C@@H]1CC[C@H]1CC=O   115   -140
methyl vinyl ether → CO[C@@H](C)[C@@H]1CC=C1SC   163   -90